Calculated reactions (electronic energies, gas phase; ±0.7 kcal/mol)

C[SiH2]S[C@]1(N)C=C[C@H]1Cl

| product | barrier (kcal/mol) |
|---|---|
| C[SiH2]S/C(N)=C/C=C/Cl | 33.1 |
| C[SiH2]S[C@]12N[C@H]1C[C@H]2Cl | 80.9 |